Lowest calculated barriers found (electronic energies, gas phase; reactants and products apart; closed-shell steps only)

Reactions of C=C1C=NC1S.O=C=C1CNN2ON12
- C=C1C(S)=N[C@@H]1C(=O)[C@H]1CNN2ON12: barrier 41.1 ± 1.0 kcal/mol, ΔE = -40.7 ± 1.0 kcal/mol
- O=C1N2C=C(C[C@@]13CNN1ON13)[C@@H]2S: barrier 44.1 ± 1.0 kcal/mol, ΔE = 6.8 ± 1.0 kcal/mol
Reactions of CB(S)C(C)C
- CB=S.CCC: barrier 53.2 ± 0.4 kcal/mol, ΔE = 7.8 ± 0.4 kcal/mol
- C.CC(C)B=S: barrier 54.0 ± 0.4 kcal/mol, ΔE = 8.9 ± 0.4 kcal/mol
- C.CC1CB1S: barrier 65.6 ± 0.4 kcal/mol, ΔE = 41.2 ± 0.4 kcal/mol
- C.CC(C)=BS: barrier 70.4 ± 0.4 kcal/mol, ΔE = 48.2 ± 0.4 kcal/mol
Reactions of C[C@@H]1C(=O)O[C@]1(Cl)C(=S)Cl
- CC(C(=O)Cl)C(=O)C(=S)Cl: barrier 36.9 ± 0.7 kcal/mol, ΔE = -5.8 ± 0.7 kcal/mol
- C/C=C(/Cl)C(=S)Cl.O=C=O: barrier 44.1 ± 0.7 kcal/mol, ΔE = -14.0 ± 0.7 kcal/mol
- C=CC(=O)O/C(Cl)=C(\S)Cl: barrier 45.2 ± 0.7 kcal/mol, ΔE = 11.2 ± 0.7 kcal/mol
- C=CC(=O)O/C(Cl)=C(/S)Cl: barrier 49.2 ± 0.7 kcal/mol, ΔE = 11.1 ± 0.7 kcal/mol
- C/C=C1\OSC(Cl)=C(Cl)O1: barrier 54.8 ± 0.7 kcal/mol, ΔE = 34.6 ± 0.7 kcal/mol